CC(=O)OC(=O)CCCl with 5 partners: lowest computed barriers found (gas phase, no zero-point energy; relative to separate molecules; ±0.8 kcal/mol)

formaldehyde oxide: CC(=O)OC1(CCCl)OCOO1, barrier -8.7 kcal/mol, ΔE -48.1 kcal/mol
vinyl alcohol: CC(O)(CC=O)OC(=O)CCCl, barrier 17.3 kcal/mol, ΔE -19.6 kcal/mol
hydrogen bromide: CC(O)(Br)OC(=O)CCCl, barrier 18.1 kcal/mol, ΔE -7.1 kcal/mol
phosphaethene: CC(=O)CPOC(=O)CCCl, barrier 25.5 kcal/mol, ΔE -34.9 kcal/mol
isoprene: C=CC(C)(C)OC(=C)OC(=O)CCCl, barrier 42.7 kcal/mol, ΔE 9.3 kcal/mol